[1,3] hydrogen shift: 10 computed examples (gas phase, electronic energies; closed-shell steps only; machine-learned potential, ±0.6 kcal/mol)

reaction energy in kcal/mol
C/N=C(/N)C(C)S → CNC(=N)C(C)S: -4.2
C=NCC(=C)/C=C(/O)Br → C=NCC(=C)CC(=O)Br: -20.1
C=C(O)C(F)(Cl)SCC → CCSC(F)(Cl)C(C)=O: -9.0
CCC1(C)CNC1=O → CCC1(C)CN=C1O: 16.2
CC(=O)OCC(C)C=O → C=C(O)OCC(C)C=O: 27.3
CC#CC(=N)C(=O)CCC → CC#CC(=N)/C(O)=C/CC: 0.9
C=CC(=O)SO → C=C=C(O)SO: 35.6
C/C(N)=C(/N)C#CCl → C=C([NH3+])C(N)=C=[C-]Cl: 54.8
O=C1CC=C(S)O1 → Oc1ccc(S)o1: 12.8
O=C1OC/C(=N/O)O1 → O=c1occ(NO)o1: 14.3